Isomers, calculated energies in kcal/mol (electronic energies, gas phase; best shapes found; machine-learned potential, ±0.6 kcal/mol)

CN/N=C(CO)\C(C)=C(/C)N < CC(C)(N)C1(C)NN=C1CO < C/C(=C(\CO)N=N)C(C)(C)N < CC(C)=C(C)/C(CO)=N\NN
0, 9, 14, 19

C/C=C(\C#N)C(=O)Cl ≈ O=C(Cl)C1=CCN=C1 < C=CC(=C=N)C(=O)Cl < N=C1CC=C1C(=O)Cl < C=Cc1cnoc1Cl < C=CC1(C(=O)Cl)C=N1 ≈ C=CC1=C(Cl)OC1=N
0, 0, 22, 23, 35, 43, 43